Computed reactant, transition state and product (electronic energies, gas phase; ±2 kJ/mol)

O=CC1=CCC(F)C1 → F.O=CC1=CC=CC1 (loss of hydrogen fluoride)

Reactant (Å):
O -2.06 0.30 -2.37
C -1.20 0.93 -1.81
C -0.44 0.43 -0.67
C 0.48 1.14 0.01
C 1.04 0.36 1.15
C 0.58 -1.07 0.86
F 1.61 -1.72 0.18
C -0.62 -0.94 -0.08
H -0.93 1.95 -2.14
H 0.75 2.16 -0.23
H 2.13 0.41 1.23
H 0.63 0.72 2.10
H 0.39 -1.66 1.75
H -1.56 -1.01 0.47
H -0.62 -1.74 -0.82

Transition state (Å), 243 kJ/mol above it:
O -1.92 0.27 -2.51
C -1.18 0.96 -1.84
C -0.49 0.49 -0.65
C 0.32 1.23 0.14
C 0.88 0.40 1.22
C 0.32 -0.90 1.06
F 1.93 -1.55 0.31
C -0.62 -0.91 -0.10
H -0.99 2.01 -2.11
H 0.56 2.27 -0.02
H 1.84 -0.32 0.69
H 1.23 0.78 2.17
H 0.32 -1.67 1.82
H -1.63 -1.10 0.27
H -0.38 -1.69 -0.82

Product (Å), at +22 kJ/mol:
O -2.00 0.32 -2.47
C -1.26 1.00 -1.80
C -0.61 0.53 -0.58
C 0.22 1.27 0.20
C 0.66 0.45 1.32
C 0.11 -0.78 1.21
F 2.83 -1.50 -0.05
C -0.74 -0.84 -0.02
H -1.04 2.05 -2.08
H 0.49 2.30 0.03
H 2.14 -1.04 0.36
H 1.32 0.79 2.11
H 0.25 -1.60 1.90
H -1.78 -1.08 0.22
H -0.40 -1.61 -0.72

Bond lengths, start to saddle to product (Å; atoms in order): C5-H11 1.09, 1.31, 2.31; C6-F7 1.39, 1.90, 3.08; F7-H11 2.43, 1.29, 0.93


CN1C=NC(C)(C)N1 → CN1C=[NH+]C(C)(C)[N-]1 (hydrogen shift)

Reactant (Å):
C -0.06 -2.68 0.09
N 0.39 -1.31 0.03
C 0.87 -0.67 1.16
N 0.65 0.58 1.23
C -0.07 0.90 -0.03
C -1.21 1.85 0.21
C 0.94 1.46 -1.01
N -0.57 -0.40 -0.53
H -1.02 -2.77 0.62
H -0.18 -3.07 -0.92
H 0.68 -3.28 0.61
H 1.45 -1.24 1.88
H -1.89 1.46 0.97
H -1.77 2.02 -0.71
H -0.83 2.81 0.56
H 1.71 0.72 -1.22
H 0.45 1.72 -1.95
H 1.42 2.34 -0.59
H -1.44 -0.58 -0.01

Transition state (Å), 247 kJ/mol above it:
C 0.11 -2.67 -0.24
N 0.13 -1.28 0.17
C 0.77 -0.72 1.18
N 0.25 0.51 1.41
C -0.23 0.87 0.04
C -1.26 1.97 0.10
C 0.89 1.23 -0.92
N -0.88 -0.43 -0.24
H -0.88 -3.07 -0.06
H 0.36 -2.75 -1.29
H 0.84 -3.21 0.36
H 1.46 -1.26 1.81
H -2.06 1.71 0.80
H -1.70 2.13 -0.88
H -0.79 2.89 0.44
H 1.62 0.43 -1.02
H 0.47 1.44 -1.91
H 1.41 2.13 -0.57
H -0.99 -0.05 1.22

Product (Å), at +89 kJ/mol:
C 0.07 -2.71 -0.31
N 0.05 -1.33 0.12
C 0.72 -0.85 1.15
N 0.43 0.52 1.28
C -0.22 0.83 -0.03
C -1.37 1.80 0.14
C 0.85 1.38 -0.97
N -0.69 -0.47 -0.57
H -0.96 -3.05 -0.38
H 0.55 -2.78 -1.28
H 0.62 -3.31 0.42
H 1.31 -1.45 1.82
H -2.13 1.37 0.79
H -1.83 2.00 -0.83
H -1.01 2.74 0.56
H 1.67 0.66 -1.04
H 0.42 1.53 -1.96
H 1.25 2.32 -0.58
H -0.20 0.68 2.06

Changing bonds at start, saddle and product (Å; atoms numbered as listed): N8-H19 1.03, 1.51, 2.91; N4-H19 2.70, 1.37, 1.02